[R]C(N)(O)CBr (loss of water): computed barriers against R (gas phase, no zero-point energy; products apart; closed-shell steps only; lowest routes found; machine-learned potential, ±0.5 kcal/mol)

R = 4-pyridyl: NC(O)(CBr)c1ccncc1 → N=C(CBr)c1ccncc1.O

| R | barrier (kcal/mol) | reaction energy (kcal/mol) |
|---|---|---|
| 4-pyridyl | 57 | 12 |
| cyano | 61 | 13 |
| H | 57 | 15 |
| trifluoromethyl | 62 | 18 |
| ethyl | 53 | 14 |
| aminomethyl | 56 | 16 |